Computed reactions, easiest found (gas phase, electronic energies; reactants and products apart; machine-learned potential, ±0.8 kcal/mol)

From O=CO.O=S(=O)(Cl)CC1CC1
  O=S(Cl)(=CC1CC1)OC(O)O   activation energy 51 kcal/mol; ΔE = 47 kcal/mol
  Cl.O=COS(=O)(=O)CC1CC1   activation energy 68 kcal/mol; ΔE = 5 kcal/mol


From O=CCS(=O)(=O)Cl.O=CO
  O=COC(O)CS(=O)(=O)Cl   activation energy 11 kcal/mol; ΔE = -14 kcal/mol
  O=CC=S(=O)(Cl)OC(O)O   activation energy 42 kcal/mol; ΔE = 39 kcal/mol
  O=CCS(=O)(O)(Cl)OC=O   activation energy 46 kcal/mol; ΔE = 41 kcal/mol


From C=C(C)CS(=O)(=O)Cl.O=CO
  CC(COC=O)CS(=O)(=O)Cl   activation energy 40 kcal/mol; ΔE = -13 kcal/mol
  C=C(C)C=S(=O)(O)Cl.O=CO   activation energy 54 kcal/mol; ΔE = 41 kcal/mol
  C=C(C)C=S(=O)(Cl)OC(O)O   activation energy 55 kcal/mol; ΔE = 44 kcal/mol
  C=C(C)CS(=O)(O)(Cl)C(=O)O   activation energy 74 kcal/mol; ΔE = 41 kcal/mol